Calculated reaction energies (electronic energies, gas phase; relative to separate molecules; products apart, ions in contact; closed-shell steps only; machine-learned potential)

Reactant: C/C=C(/Cl)CC(C)Cl
Product: C=C(Cl)CC.C=CCl
Reaction energy: 29 ± 1 kcal/mol

Reactant: C/C=C(/Cl)CC(C)Cl
Product: CC=C=CC(C)Cl.Cl
Reaction energy: 31 ± 1 kcal/mol

Reactant: CC(CF)CS
Product: C=C(C)CS.F
Reaction energy: 11 ± 1 kcal/mol

Reactant: CC(CF)CS
Product: C=C(C)CF.S
Reaction energy: 20 ± 1 kcal/mol

Reactant: CC(CF)CS
Product: C=S.CCCF
Reaction energy: 27 ± 1 kcal/mol

Reactant: CC(CF)CS
Product: CCC(F)CS
Reaction energy: -2 ± 1 kcal/mol

Reactant: CC(CF)CS
Product: CC(S)CCF
Reaction energy: -1 ± 1 kcal/mol

Reactant: CC(CF)CS
Product: C=CCS.CF
Reaction energy: 28 ± 1 kcal/mol

Reactant: C=[N+](C)[O-].CC(=O)OP(=O)(O)O
Product: CC(=O)OP1(O)(O)OCN(C)O1
Reaction energy: -5 ± 1 kcal/mol

Reactant: C=CCCO/C=C/C(=C)C
Product: C=CCCOC1C=C(C)C1
Reaction energy: 12 ± 1 kcal/mol

Reactant: C=CCCO/C=C/C(=C)C
Product: C=C(C)/C=C/O.C=CC=C
Reaction energy: 12 ± 1 kcal/mol

Reactant: C/C(=N\N)C1([SiH3])CC1
Product: C=C/C([SiH3])=C(/C)NN
Reaction energy: 3 ± 1 kcal/mol

Reactant: C/C(=N\N)C1([SiH3])CC1
Product: C=CC([SiH3])/C(C)=N/N
Reaction energy: -5 ± 1 kcal/mol

Reactant: C/C(=N\N)C1([SiH3])CC1
Product: C.[NH-][N+]#CC1([SiH3])CC1
Reaction energy: 43 ± 1 kcal/mol

Reactant: [SiH3]CC1=C=CN=CC1
Product: [SiH2-]CC1=CC=[N+]=CC1
Reaction energy: -5 ± 2 kcal/mol

Reactant: [SiH3]CC1=C=CN=CC1
Product: C=C/N=C\C#CC[SiH3]
Reaction energy: -12 ± 1 kcal/mol

Reactant: [SiH3]CC1=C=CN=CC1
Product: C#CC(=C)C[SiH3].C#N
Reaction energy: -3 ± 1 kcal/mol

Reactant: [SiH3]CC1=C=CN=CC1
Product: [SiH3]Cc1ccncc1
Reaction energy: -75 ± 1 kcal/mol

Reactant: [SiH3]CC1=C=CN=CC1
Product: [SiH3]CC1CC#CC=N1
Reaction energy: 13 ± 1 kcal/mol

Reactant: O/C=C\OCC1CCC1
Product: C=C1CCC1.O=CCO
Reaction energy: 10 ± 1 kcal/mol

Reactant: C[C@]1(F)C=C(O)C[C@H]1Cl
Product: CC1=CC(O)=CC1Cl.F
Reaction energy: 14 ± 1 kcal/mol

Reactant: C[C@]1(F)C=C(O)C[C@H]1Cl
Product: C=C1C=C(O)CC1Cl.F
Reaction energy: 13 ± 1 kcal/mol

Reactant: C[C@]1(F)C=C(O)C[C@H]1Cl
Product: C[C@]1(F)CC(=O)C[C@H]1Cl
Reaction energy: -10 ± 1 kcal/mol

Reactant: C[C@]1(F)C=C(O)C[C@H]1Cl
Product: CC1(F)C=CC(O)=C1.Cl
Reaction energy: 21 ± 1 kcal/mol

Reactant: C[C@]1(F)C=C(O)C[C@H]1Cl
Product: C[C@]1(F)C=C(O)[C@@H](Cl)C1
Reaction energy: -1 ± 1 kcal/mol

Reactant: C[C@]1(F)C=C(O)C[C@H]1Cl
Product: C[C@@H](Cl)[C@@](C)(F)C=C=O
Reaction energy: 11 ± 1 kcal/mol

Reactant: CSCO/C=C\C(F)(F)F
Product: CSCC(C=O)C(F)(F)F
Reaction energy: -18 ± 1 kcal/mol

Reactant: CSCO/C=C\C(F)(F)F
Product: C=[S+]C.O=CC=C(F)F.[F-]
Reaction energy: 70 ± 1 kcal/mol

Reactant: CSCO/C=C\C(F)(F)F
Product: C=S.CO/C=C\C(F)(F)F
Reaction energy: 27 ± 1 kcal/mol

Reactant: CSCO/C=C\C(F)(F)F
Product: CSCOC=C=C(F)F.F
Reaction energy: 43 ± 1 kcal/mol

Reactant: CSCO/C=C\C(F)(F)F
Product: FC(F)(F)CC1CSCO1
Reaction energy: -23 ± 1 kcal/mol

Reactant: CSCO/C=C\C(F)(F)F
Product: C=S.CC(C=O)C(F)(F)F
Reaction energy: 4 ± 1 kcal/mol

Reactant: CSCO/C=C\C(F)(F)F
Product: CCSO/C=C\C(F)(F)F
Reaction energy: 6 ± 1 kcal/mol

Reactant: FC1=C2CP12
Product: C=C1P=C1F
Reaction energy: -25 ± 1 kcal/mol

Reactant: FC1=C2CP12
Product: C=PC#CF
Reaction energy: -15 ± 1 kcal/mol

Reactant: FC1=C2CP12
Product: FC1=C2C=[PH]12
Reaction energy: 20 ± 1 kcal/mol

Reactant: FC1=C2CP12
Product: FC1=CC=P1
Reaction energy: -18 ± 1 kcal/mol

Reactant: CC1CN=C1S
Product: C=N/C(S)=C/C
Reaction energy: -1 ± 1 kcal/mol

Reactant: CC1CN=C1S
Product: CC1CNC1=S
Reaction energy: -14 ± 1 kcal/mol

Reactant: CC1CN=C1S
Product: C=N/C(S)=C\C
Reaction energy: -1 ± 1 kcal/mol

Reactant: CC1CN=C1S
Product: CCCN=C=S
Reaction energy: -24 ± 1 kcal/mol

Reactant: COC(N)C=N.ClC1=CCN1
Product: CO[C@H](N)[C@@H](N)[C@@H]1CN=C1Cl
Reaction energy: -33 ± 1 kcal/mol

Reactant: COC(N)C=N.ClC1=CCN1
Product: CO/C(N)=C/NC1(Cl)CCN1
Reaction energy: -35 ± 1 kcal/mol